Computed reactions and their energies (gas phase, electronic energies; products apart; closed-shell steps only; machine-learned potential, ±0.7 kcal/mol)

C[C@@H]1CC[C@:1]([CH3:2])([NH2:3])[C@@H](O)C1 → C[C@@H]1CC[C:1](=[NH:3])[C@@H](O)C1.[CH4:2] (loss of methane): broken C1-C2, N3-H4; formed C2-H4; reaction energy +14.4 kcal/mol

C[C@@H]1CC[C@](C)(N)[C@@H:1]([OH:2])[CH2:3]1 → CC(CCC(C)(N)[CH:1]=[O:2])[CH3:3] (rearrangement): broken C1-C3, O2-H4; formed C3-H4; reaction energy +11.4 kcal/mol

C[C@H]1C[C@H](O)[C@@:2](C)([NH2:3])[CH2:1]C1 → C[C@@H](C[C@H](O)[C:2](C)=[NH:3])C[CH3:1] (rearrangement): broken C1-C2, N3-H4; formed C1-H4; reaction energy +15.5 kcal/mol

C[C@@H]1CC[C@:1](C)([NH2:2])[C@@H:3](O)C1 → CC(CC[C:1](C)=[NH:2])C[CH2:3]O (rearrangement): broken C1-C3, N2-H4; formed C3-H4; reaction energy +18.7 kcal/mol

C[C@H]1C[C@H](O)[C@:2](N)([CH3:3])[CH2:1]C1 → C[C@H]1C[C@H](O)[C:2](N)=[CH:1]C1.[CH4:3] (loss of methane): broken C1-H4, C2-C3; formed C3-H4; reaction energy +16.3 kcal/mol